Computed activation energies (gas phase, no zero-point energy; closed-shell steps only; from a machine-learned potential)

# N=C1[C@H]2CN=C(O)[C@]1(O)S2
1. N=C1[C@H]2CNC(=O)[C@]1(O)S2; barrier 34.8 ± 0.7 kcal/mol
2. N=C1C(=O)C(O)=NCC1S; barrier 49.6 ± 0.8 kcal/mol
3. N=C=CC/N=C(/O)C(O)=S; barrier 55.7 ± 2.1 kcal/mol
4. N#C[C@H]1CN=C(O)[C@H](O)S1; barrier 86.4 ± 0.7 kcal/mol

---

# N#Cc1ccc(C#CCC2CO2)cc1
1. CC(=O)CC#Cc1ccc(C#N)cc1; barrier 62.8 ± 2.2 kcal/mol
2. N#Cc1ccc(C#CCCC=O)cc1; barrier 62.9 ± 2.2 kcal/mol

---

# CN1C=C(Cl)C2(CN2)C1
1. Cn1cc(Cl)c(CN)c1; barrier 47.7 ± 0.6 kcal/mol
2. C/N=C/C(Cl)=C1CNC1; barrier 64.5 ± 0.7 kcal/mol
3. CN1C=C(Cl)CC(=N)C1; barrier 68.7 ± 2.1 kcal/mol
4. CN1C=C(Cl)C(=N)CC1; barrier 69.0 ± 2.1 kcal/mol
5. C=NC1CN(C)C=C1Cl; barrier 76.1 ± 0.7 kcal/mol
6. CN(/C=C/Cl)CC1=NC1; barrier 106.2 ± 2.1 kcal/mol